[1,5] hydrogen shift: 6 computed examples (gas phase, electronic energies; closed-shell steps only; machine-learned potential)

barrier, reaction energy in kcal/mol
CCC1=NCC=C1S>>CCC1=C(S)CC=N1  30.5 ± 0.6  2.6 ± 0.6
OCC1=CC=CCC1>>OCC1=CCCC=C1  46.1 ± 0.3  0.8 ± 0.3
C/C=C/C(C)=C\O>>CC/C=C(\C)C=O  60.4 ± 0.3  -8.3 ± 0.3
CC1CC=C(S)C=C1N>>CC1CCC(S)=CC1=N  71.0 ± 0.6  -4.0 ± 0.6
CC/N=C/C(=O)SC>>C/C=N\C=C(\O)SC  94.2 ± 0.6  17.3 ± 0.6
O=CCc1cccc(Br)c1>>O=C/C=C1\C=CCC(Br)=C1  97.9 ± 0.8  21.8 ± 0.7